Easiest reactions found, calculated (gas phase, no zero-point energy; products apart; closed-shell steps only; machine-learned potential, ±0.6 kcal/mol)

COCPCCC(=O)O
1. C=PCCC(=O)O.CO; reaction energy 14 kcal/mol, activation energy 54 kcal/mol  (loss of methanol)
2. COCP1CCC(O)O1; reaction energy -2 kcal/mol, activation energy 74 kcal/mol
3. CCPCOC.O=C=O; reaction energy -5 kcal/mol, activation energy 79 kcal/mol  (loss of carbon dioxide)
4. COC1PCCC1(O)O; reaction energy 3 kcal/mol, activation energy 79 kcal/mol
5. COCPCC=C=O.O; reaction energy 40 kcal/mol, activation energy 81 kcal/mol  (loss of water)

---

C=CC(F)COC
1. C=C/C=C\OC.F; reaction energy 6 kcal/mol, activation energy 60 kcal/mol  (loss of hydrogen fluoride)
2. C=C/C=C/OC.F; reaction energy 5 kcal/mol, activation energy 62 kcal/mol  (loss of hydrogen fluoride)
3. COC[C@H]1C[C@@H]1F; reaction energy 8 kcal/mol, activation energy 72 kcal/mol
4. C=CC(=C)F.CO; reaction energy 11 kcal/mol, activation energy 72 kcal/mol  (loss of methanol)
5. C=C=CCOC.F; reaction energy 24 kcal/mol, activation energy 74 kcal/mol  (loss of hydrogen fluoride)
6. C=C(C)C(F)CO; reaction energy -14 kcal/mol, activation energy 112 kcal/mol

---

C[C@]12C[C@H]1C(=O)[C@@H](N)N2
1. C[C@]1(N)C[C@H]1C(=O)C=N; reaction energy 7 kcal/mol, activation energy 58 kcal/mol
2. C=C1CC=C(O)C(N)N1; reaction energy -5 kcal/mol, activation energy 68 kcal/mol
3. C[C@]12C[C@H]1[C@@]1(O)N[C@H]1N2; reaction energy 26 kcal/mol, activation energy 68 kcal/mol
4. C[C@]12C[C@H]1C(O)=C(N)N2; reaction energy 8 kcal/mol, activation energy 78 kcal/mol  ([1,3] hydrogen shift)
5. C[C@]12CC1=C(O)[C@@H](N)N2; reaction energy 42 kcal/mol, activation energy 81 kcal/mol  ([1,3] hydrogen shift)
6. C[C@]12C[C@H]1[C@]1(O)[C@@H](N)N12; reaction energy 37 kcal/mol, activation energy 82 kcal/mol

---

C=C=C(N=C)SCNS
1. C=C1CN=C1SCNS; reaction energy -18 kcal/mol, activation energy 28 kcal/mol  (ring closure (ring of 4))
2. C#C/C(=N\C)SCNS; reaction energy -7 kcal/mol, activation energy 39 kcal/mol  ([1,5] hydrogen shift)
3. C=C=C=NC.S=CNS; reaction energy 14 kcal/mol, activation energy 41 kcal/mol
4. C#N.CC#CSCNS; reaction energy -1 kcal/mol, activation energy 47 kcal/mol  (loss of hydrogen cyanide)
5. C=C=C1NCN(S)CS1; reaction energy -15 kcal/mol, activation energy 47 kcal/mol
6. C=C=C(S)N=C.C=NS; reaction energy 19 kcal/mol, activation energy 48 kcal/mol